Easiest reactions found, calculated (electronic energies, gas phase; products apart)

C=C(CN)NC(=O)CC
- C=C(CN)/N=C(/O)CC: ΔE 0.59 ± 0.03 eV   barrier 2.08 ± 0.03 eV
- CCC(=O)/N=C(/C)CN: ΔE 0.21 ± 0.03 eV   barrier 3.03 ± 0.03 eV
- C=C=CN.CCC(=N)O: ΔE 1.99 ± 0.03 eV   barrier 3.19 ± 0.03 eV
- C#CCN.CCC(=N)O: ΔE 2.11 ± 0.03 eV   barrier 3.30 ± 0.03 eV
- C=C(CN)N=C=O.CC: ΔE 0.78 ± 0.03 eV   barrier 3.80 ± 0.03 eV
- CCC1N/C(=C/N)CO1: ΔE 0.94 ± 0.03 eV   barrier 3.98 ± 0.03 eV

C/C=C/C(CC)OF
- C/C=C/OC(F)CC: ΔE -3.25 ± 0.02 eV   barrier 1.65 ± 0.03 eV
- C/C=C/C(=O)CC.F: ΔE -3.43 ± 0.03 eV   barrier 1.68 ± 0.03 eV
- C/C=C/F.CCC=O: ΔE -2.57 ± 0.02 eV   barrier 1.89 ± 0.09 eV

C=NC(C)(O)SCC#CC
- C=N.CC#CCSC(C)=O: ΔE 0.14 ± 0.03 eV   barrier 1.71 ± 0.03 eV
- C=NC(C)=O.CC#CCS: ΔE 0.29 ± 0.03 eV   barrier 1.83 ± 0.03 eV
- C=NC1(C)O/C(=C/C)CS1: ΔE -1.14 ± 0.03 eV   barrier 2.51 ± 0.03 eV
- C=C=C(C)O.C=NC(C)=S: ΔE 0.73 ± 0.03 eV   barrier 2.74 ± 0.03 eV
- C=NC(=C)SCC#CC.O: ΔE 0.76 ± 0.03 eV   barrier 3.13 ± 0.03 eV